[R]COC(C)=O: calculated barriers for 9 substituents R (gas phase, electronic energies; products apart; closed-shell steps only; lowest routes found)

R = carbamoyl: CC(=O)OCC(N)=O → C[C]O.NC(=O)C=O

| R | barrier (kJ/mol) | reaction energy (kJ/mol) |
|---|---|---|
| carbamoyl | 402 ± 2 | 345 ± 2 |
| fluoro | 416 ± 2 | 291 ± 2 |
| formyl | 416 ± 1 | 356 ± 1 |
| phenyl | 421 ± 2 | 325 ± 2 |
| methoxycarbonyl | 428 ± 2 | 365 ± 2 |
| dimethylphosphino | 433 ± 2 | 339 ± 2 |
| chloromethyl | 442 ± 2 | 349 ± 2 |
| ethyl | 443 ± 1 | 338 ± 1 |
| H | 449 ± 1 | 363 ± 1 |